Computed reactions and their energies (gas phase, electronic energies; reactants and products apart; closed-shell steps only; from a machine-learned potential, ±0.6 kcal/mol)

Reactions of FC1(Cl)CO1.N=NC(=S)C=O
* O=C/C(S)=N/N[C@H]1O[C@]1(F)Cl, energy change -40.7 kcal/mol
Reactions of CC1(/C=C/O)C(O)=C1S
* CC(/C=C/O)=C(\O)[C]S, energy change +1.7 kcal/mol
* CC(/C=C/O)C(S)=C=O, energy change -37.1 kcal/mol
Reactions of CO[C@H]1CCCC[C@@H]1N
* CO.NC1C=CCCC1, energy change +19.4 kcal/mol
* CO.NC1=CCCCC1, energy change +13.8 kcal/mol
* COC1C=CCCC1.N, energy change +17.9 kcal/mol
* C.NC1CCCCC1=O, energy change -4.2 kcal/mol
* CCCCC(C=N)OC, energy change +18.6 kcal/mol
* COCCCCCC=N, energy change +20.1 kcal/mol
* C.N[C@H]1C[C@H]2CC[C@@H]1O2, energy change +9.1 kcal/mol
Reactions of C[C@H](Cl)[C@H](O)NO
* CC(Cl)/C=[NH+]/[O-].O, energy change +18.2 kcal/mol
* CC(O)/C=N/O.Cl, energy change +10.2 kcal/mol
* C=CC(O)NO.Cl, energy change +22.3 kcal/mol
* CC(Cl)/C=N\O.O, energy change +5.9 kcal/mol
* CC(Cl)/C=N/O.O, energy change +5.4 kcal/mol
* C/C=C(\O)NO.Cl, energy change +18.0 kcal/mol
* CC(Cl)C(=N)O.O, energy change -35.0 kcal/mol